Computed reactions and their energies (electronic energies, gas phase; products apart; closed-shell steps only)

Reactions of C[C@@H](CN)C[C@H](C)O
→ C.CC(CN)CC=O: ΔE = +42 ± 2 kJ/mol
→ CC(C)CN.CC=O: ΔE = +56 ± 2 kJ/mol
→ C=CCN.CC(C)O: ΔE = +103 ± 2 kJ/mol
→ CC[C@@H](O)[C@@H](C)CN: ΔE = -7 ± 2 kJ/mol
→ C=N.CCCC(C)O: ΔE = +95 ± 2 kJ/mol

* * *

Reactions of C=CPC(C)(CC)NCF
→ C=CPC(C)(CC)N=C.F: ΔE = +58 ± 3 kJ/mol
→ CCC1(C)PCCN1CF: ΔE = -65 ± 3 kJ/mol
→ C=CC(C)(CC)PNCF: ΔE = -46 ± 3 kJ/mol
→ C=CP/C(C)=N/CF.CC: ΔE = +82 ± 3 kJ/mol

* * *

Reactions of C/C(O)=C\C(C)(C)O
→ CC(=O)CC(C)(C)O: ΔE = -63 ± 1 kJ/mol
→ CC(=O)C=C(C)C.O: ΔE = +1 ± 1 kJ/mol
→ C=C(O)C=C(C)C.O: ΔE = +51 ± 1 kJ/mol
→ C=C(C)/C=C(\C)O.O: ΔE = +52 ± 1 kJ/mol
→ C=C(C)O.CC(C)=O: ΔE = +34 ± 1 kJ/mol
→ CC(C)=C=C(C)O.O: ΔE = +107 ± 1 kJ/mol
→ C=C=CC(C)(C)O.O: ΔE = +118 ± 1 kJ/mol
→ C.CC(=O)/C=C(\C)O: ΔE = +9 ± 1 kJ/mol
→ C.CC(C)(O)C=C=O: ΔE = +55 ± 1 kJ/mol

* * *

Reactions of C=CONCCCP
→ CC=O.N=CCCP: ΔE = -138 ± 2 kJ/mol
→ C=CO.N=CCCP: ΔE = -100 ± 2 kJ/mol
→ C#C.ONCCCP: ΔE = +139 ± 2 kJ/mol

* * *

Reactions of C#C/C(C=O)=C/C
→ C=C=C=CC.[C-]#[O+]: ΔE = +37 ± 1 kJ/mol
→ CC1C2=COC=C21: ΔE = +136 ± 1 kJ/mol
→ C=C=C(C=C)C=O: ΔE = -11 ± 1 kJ/mol

* * *

Reactions of COC(C)=C=CC(C)=N
→ C#CC(C)OC.CC#N: ΔE = +61 ± 3 kJ/mol
→ C=O.CC#CCC(C)=N: ΔE = +64 ± 3 kJ/mol
→ C=C(/C=C\C(C)=N)OC: ΔE = -37 ± 3 kJ/mol
→ C#CC(C)OC.C=C=N: ΔE = +178 ± 3 kJ/mol
→ C=C=C(C)OC.CC#N: ΔE = +42 ± 3 kJ/mol
→ COC1(C)C=CC(C)=N1: ΔE = -106 ± 3 kJ/mol
→ C.COC(C)=C=CC#N: ΔE = +57 ± 3 kJ/mol

* * *

Reactions of C[C@H]1C[C@@]2(C1)NS2
→ CC1CC(=[NH+][S-])C1: ΔE = -14 ± 2 kJ/mol

* * *

Reactions of CS[C@@H](N)[C@@H](C)NO
→ CC(C=N)NO.CS: ΔE = +87 ± 2 kJ/mol
→ CC=N.CSC=N.O: ΔE = -38 ± 2 kJ/mol
→ CSC(N)C(C)=N.O: ΔE = -125 ± 2 kJ/mol